Isomers, calculated energies in kJ/mol (gas phase, no zero-point energy; best shapes found)

isomer,energy
CC1(N)OC=NC1(F)F,0
OCC1NC=NC1(F)F,26 ± 3
NC1COC=NC1(F)F,28 ± 3
N[C@@H]1CO[C@@H](F)N=C1F,56 ± 3
FC1(F)N[C@@H]2N[C@H]1CO2,59 ± 3
CC(=[NH2+])C(F)(F)/N=C\[O-],129 ± 3
N=CCO/C=N\C(F)F,134 ± 3
CO/C=N\C(F)(F)C=N,137 ± 3

---

isomer,energy
CC/N=C(/OC)PCS,0
CCNC1(OC)PCS1,33 ± 3
C=[PH](S)/C(=N\CC)OC,103 ± 3

---

isomer,energy
C/C(Br)=C\N=C/F,0
C/C(Br)=N/C=C/F,8 ± 2
CC1=N[C@@H](F)[C@H]1Br,33 ± 2
C[C@]1(Br)N=C[C@H]1F,64 ± 2
C[C@@]1(Br)[C@H]2[C@H](F)N21,150 ± 2

---

isomer,energy
CCC(C)P(C)N=O,0
CCC(C)(N=O)PC,7 ± 9
CCC1(C)[NH+]([O-])P1C,48 ± 9

---

isomer,energy
CCC(C)NCCl,0
CCC(Cl)N(C)C,15 ± 2
CCC(C)N(C)Cl,113 ± 2

---

isomer,energy
C/[O+]=C(\C)C(C)(C)C,0
C/[O+]=C\CC(C)(C)C,56 ± 1
COC(C)C[C+](C)C,96 ± 1